Computed reactant, transition state and product (electronic energies, gas phase; machine-learned potential, ±0.8 kcal/mol)

COC(=O)CC(=O)SCCF → C=CF.COC(=O)CC(O)=S

Start (Å)
C -0.80 0.82 0.61
C 0.02 -0.45 0.52
O -0.49 -1.52 0.31
S 1.75 -0.19 0.75
C 2.30 -1.89 0.48
C -1.17 1.31 -0.78
O -0.64 0.96 -1.80
O -2.15 2.22 -0.70
C -2.54 2.76 -1.97
C 2.15 -2.76 1.70
F 2.99 -2.30 2.71
H -0.25 1.62 1.12
H -1.71 0.62 1.17
H 1.72 -2.30 -0.34
H 3.35 -1.83 0.19
H -2.89 1.97 -2.63
H -3.34 3.46 -1.75
H -1.71 3.27 -2.44
H 1.13 -2.75 2.08
H 2.45 -3.78 1.47

Saddle point (Å), 59.5 kcal/mol above the start
C -0.45 1.37 0.77
C 0.48 0.30 1.25
O -0.03 -0.85 1.45
S 2.11 0.60 1.51
C 2.80 -1.49 0.57
C -1.10 1.00 -0.55
O -0.64 0.24 -1.36
O -2.25 1.66 -0.71
C -2.92 1.41 -1.94
C 1.83 -2.47 0.72
F 2.00 -3.34 1.76
H 0.10 2.31 0.63
H -1.23 1.54 1.51
H 2.90 -1.00 -0.39
H 3.66 -1.48 1.23
H -3.23 0.37 -1.99
H -3.79 2.06 -1.94
H -2.27 1.63 -2.78
H 0.80 -1.67 1.12
H 1.39 -2.94 -0.15

Product (Å), 23.7 kcal/mol from the start
C -0.57 1.59 0.85
C 0.58 0.70 1.21
O 0.16 -0.54 1.42
S 2.13 1.18 1.33
C 2.67 -2.45 0.61
C -1.04 1.32 -0.56
O -0.49 0.60 -1.36
O -2.16 2.00 -0.82
C -2.66 1.85 -2.15
C 1.78 -3.42 0.72
F 1.84 -4.33 1.70
H -0.27 2.64 0.91
H -1.40 1.42 1.53
H 2.58 -1.74 -0.19
H 3.50 -2.36 1.31
H -2.88 0.80 -2.35
H -3.57 2.44 -2.19
H -1.93 2.21 -2.87
H 0.94 -1.11 1.55
H 0.93 -3.57 0.07

Changing bonds at start, saddle and product (Å; atoms numbered as listed): S4-C5 1.80, 2.40, 3.74; C10-H19 1.09, 1.36, 2.59; O3-H19 2.69, 1.22, 0.97


CC(=O)OCC(=O)SCC(=O)O → CC(=O)OCC(=O)SC=C(O)O

Start (Å)
C 0.75 -0.86 -0.37
C 0.23 0.24 0.53
O -0.55 1.08 0.19
S 0.88 0.12 2.18
C -0.15 1.38 2.91
O 0.66 -0.43 -1.71
C 0.83 -1.41 -2.63
C 0.71 -0.86 -4.02
O 1.06 -2.55 -2.33
C -1.60 0.99 3.01
O -2.07 -0.08 2.76
O -2.32 2.03 3.46
H 1.79 -1.11 -0.11
H 0.14 -1.75 -0.20
H -0.08 2.30 2.33
H 0.24 1.58 3.91
H -0.25 -0.36 -4.12
H 1.49 -0.12 -4.19
H 0.80 -1.67 -4.73
H -3.24 1.73 3.51

Saddle point (Å), 39.1 kcal/mol above the start
C 0.65 -0.95 -0.30
C 0.26 0.18 0.59
O -0.72 0.93 0.19
S 0.97 0.29 2.10
C 0.03 1.40 2.95
O 0.73 -0.45 -1.63
C 0.76 -1.41 -2.58
C 0.74 -0.81 -3.95
O 0.79 -2.58 -2.32
C -1.36 1.14 3.14
O -2.03 0.33 2.53
O -1.92 1.94 4.09
H 1.60 -1.38 0.02
H -0.12 -1.73 -0.24
H -0.93 1.55 0.92
H 0.57 2.06 3.61
H -0.26 -0.43 -4.14
H 1.44 0.02 -4.01
H 0.99 -1.58 -4.68
H -2.85 1.69 4.10

Product (Å), 19.6 kcal/mol from the start
C 0.61 -1.12 -0.32
C -0.03 -0.06 0.55
O -1.07 0.49 0.23
S 0.84 0.18 2.04
C 0.00 1.42 2.92
O 0.72 -0.56 -1.62
C 0.96 -1.46 -2.60
C 1.03 -0.78 -3.94
O 1.08 -2.64 -2.40
C -1.32 1.53 3.12
O -2.28 0.81 2.54
O -1.80 2.43 3.99
H 1.59 -1.41 0.05
H -0.03 -2.00 -0.34
H -1.99 0.62 1.62
H 0.65 2.12 3.43
H 0.07 -0.32 -4.16
H 1.78 0.01 -3.91
H 1.28 -1.51 -4.70
H -2.75 2.47 3.87

Changing bonds at start, saddle and product (Å; atoms numbered as listed): C5-H15 1.09, 2.25, 2.52; O11-H15 3.14, 2.30, 0.98